Calculated barriers (gas phase, electronic energies; closed-shell steps only)

product, barrier (kJ/mol)

CC1(OF)CCNON1N
CC1(F)OCCNON1N	174 ± 3
C/C=C(\C)CSCN
CCC1(C)CSCN1	273 ± 2
C=CC(=C)C.NCS	296 ± 9
COC/[O+]=C\c1ccco1
C/[O+]=C/c1ccco1.C=O	264 ± 2  (loss of formaldehyde)
C/[O+]=C\O/C=C1/CC=CO1	362 ± 4  ([1,5] hydrogen shift)
COC(=O)[C@H]1ON(C)[C@@H]1C
C/C=N/C.COC(=O)C=O	177 ± 9  (retro-[2+2] cycloaddition)
COC(=O)C1[OH+]N(C)[C-]1C	399 ± 3  (hydrogen shift)